Isomers by computed energy, kJ/mol (electronic energies, gas phase; best shapes found; machine-learned potential, ±2 kJ/mol)

| isomer | energy |
|---|---|
| CC(=N)SCN | 0 |
| C/C(CN)=[NH+]\[S-] | 49 |
| C/C(=C/N)NS | 63 |
| CC1(CN)NS1 | 65 |

| isomer | energy |
|---|---|
| C=NC1=NOCN1 | 0 |
| C=NC(N=C)=NO | 38 |
| C=NC1=NONC1 | 122 |
| C=N/C(=N/[O-])[NH+]=C | 135 |
| C=NC1(N=O)CN1 | 145 |

| isomer | energy |
|---|---|
| CCC1=[NH+]/C(=C(/N)[S-])SC1=O | 0 |
| CCC1=NC(C(=N)S)SC1=O | 42 |
| CCc1[nH+]c(C(=N)S)sc1[O-] | 81 |

| isomer | energy |
|---|---|
| COC1(Cl)CN=C[SiH2]1 | 0 |
| COC1(CCl)N=C[SiH2]1 | 65 |
| [C-]#[N+]C([SiH3])(CCl)OC | 83 |
| CO/C(CCl)=N/C=[SiH2] | 98 |
| C=[N+]1[SiH-]C1(CCl)OC | 141 |